Loss of hydrogen bromide, calculated (gas phase, electronic energies; products apart; closed-shell steps only; ±0.6 kcal/mol)

barrier, reaction energy in kcal/mol
C=C[C@@H]1CCC[C@H]1Br>>Br.C=CC1=CCCC1  48  14
COC1=CC(O)(Br)C1>>Br.COC1=CC(=O)C1  17  4
CC1(C)[C@@H](CO)CC[C@H]1Br>>Br.CC1(C)C=CCC1CO  48  21
CC(CBr)CCC(C)(C)Cl>>Br.C=C(C)CCC(C)(C)Cl  56  19
CC1=C=C(P)CC(Br)O1>>Br.CC1=C=C(P)C=CO1  43  13
N[C@@]1(O)[C@H](Br)[C@@]1(Br)N=O>>Br.NC(=O)/C=C(\Br)N=O  1  -15